Calculated reaction path (gas phase, no zero-point energy; ±0.6 kcal/mol)

C=CC1=C[C@](C)(C=O)[C@@H]1C → C=CC(/C=C(/C)C=O)=C\C (ring opening)

22
reactant, positions in Å
C 0.23 1.29 2.99
C -0.79 1.04 2.15
C -0.61 0.52 0.81
C -1.45 0.28 -0.21
C -0.37 -0.23 -1.15
C -0.15 0.54 -2.43
C -0.50 -1.71 -1.40
O -0.36 -2.24 -2.47
C 0.62 0.10 0.04
C 1.50 -1.01 0.60
H 1.25 1.11 2.70
H 0.05 1.69 3.98
H -1.81 1.23 2.47
H -2.52 0.40 -0.34
H -0.98 0.39 -3.12
H 0.76 0.20 -2.93
H -0.06 1.60 -2.22
H -0.74 -2.31 -0.50
H 1.24 0.95 -0.25
H 2.14 -1.42 -0.18
H 2.15 -0.63 1.39
H 0.91 -1.82 1.02

22
transition state, 22.8 kcal/mol above the reactant
C -0.04 0.59 3.19
C -0.89 0.56 2.16
C -0.50 0.49 0.76
C -1.29 0.65 -0.35
C -0.60 0.02 -1.43
C -0.52 0.61 -2.80
C -0.25 -1.40 -1.29
O 0.31 -2.06 -2.15
C 0.81 0.17 0.23
C 1.78 -0.81 0.81
H 1.03 0.59 3.05
H -0.40 0.63 4.21
H -1.96 0.59 2.36
H -2.23 1.17 -0.43
H -1.52 0.67 -3.23
H 0.09 -0.02 -3.45
H -0.11 1.62 -2.78
H -0.58 -1.85 -0.34
H 1.24 0.92 -0.42
H 2.21 -1.41 0.01
H 2.61 -0.30 1.30
H 1.31 -1.48 1.53

22
product, -6.1 kcal/mol relative to the reactant
C -0.23 0.82 3.06
C -0.71 0.36 1.90
C 0.06 0.20 0.66
C -0.60 0.74 -0.55
C -0.72 0.13 -1.75
C -1.32 0.82 -2.94
C -0.33 -1.28 -1.95
O -0.32 -1.80 -3.04
C 1.30 -0.34 0.58
C 2.07 -0.96 1.70
H 0.81 1.12 3.16
H -0.86 0.91 3.93
H -1.77 0.11 1.84
H -1.02 1.73 -0.44
H -2.16 0.25 -3.33
H -0.59 0.89 -3.74
H -1.65 1.82 -2.68
H -0.10 -1.85 -1.04
H 1.78 -0.33 -0.39
H 2.53 -1.89 1.36
H 2.89 -0.31 2.01
H 1.45 -1.17 2.56

Bond lengths, start to saddle to product (Å; atoms in order): C5-C9 1.59, 2.18, 3.12


CCC/C(F)=C/P(C)C → C=C.C=C(F)CP(C)C (loss of ethylene)

23
reactant, positions in Å
C 2.76 0.85 1.20
C 1.93 2.09 0.89
C 0.91 1.85 -0.23
C -0.12 0.85 0.15
F -0.88 1.27 1.19
C -0.37 -0.34 -0.38
P -1.65 -1.48 0.22
C -1.20 -2.94 -0.79
C -3.08 -0.87 -0.78
H 3.48 1.06 1.98
H 2.12 0.03 1.53
H 3.30 0.52 0.31
H 2.59 2.91 0.58
H 1.41 2.43 1.78
H 0.41 2.79 -0.48
H 1.41 1.50 -1.13
H 0.26 -0.64 -1.22
H -1.10 -2.70 -1.85
H -0.26 -3.36 -0.42
H -1.97 -3.70 -0.67
H -3.38 0.11 -0.41
H -2.84 -0.80 -1.84
H -3.92 -1.55 -0.64

23
transition state, 61.4 kcal/mol above the reactant
C 2.20 0.50 1.05
C 2.07 1.87 0.78
C 0.53 2.23 -0.58
C -0.37 1.27 -0.17
F -1.20 1.62 0.84
C -0.09 -0.11 -0.29
P -1.20 -1.35 0.48
C -0.64 -2.81 -0.49
C -2.76 -0.99 -0.41
H 1.93 0.14 2.03
H 1.02 -0.07 0.40
H 2.99 -0.06 0.55
H 2.79 2.34 0.12
H 1.66 2.51 1.55
H 0.32 3.27 -0.38
H 1.08 2.01 -1.48
H 0.31 -0.37 -1.27
H -0.69 -2.62 -1.56
H 0.39 -3.05 -0.22
H -1.26 -3.66 -0.25
H -3.17 -0.05 -0.05
H -2.62 -0.93 -1.49
H -3.48 -1.78 -0.19

23
product, 25.4 kcal/mol relative to the reactant
C 3.37 0.26 1.73
C 2.97 1.42 1.21
C -0.74 2.39 -0.79
C -0.47 1.40 0.06
F -0.48 1.65 1.38
C -0.18 -0.02 -0.25
P -1.56 -1.15 0.26
C -0.87 -2.71 -0.43
C -2.75 -0.75 -1.08
H 2.81 -0.23 2.51
H 0.72 -0.32 0.29
H 4.27 -0.23 1.39
H 3.54 1.91 0.43
H 2.07 1.91 1.56
H -0.96 3.38 -0.43
H -0.73 2.20 -1.85
H 0.00 -0.13 -1.32
H -0.53 -2.58 -1.46
H -0.02 -3.03 0.18
H -1.63 -3.48 -0.39
H -3.13 0.26 -0.93
H -2.28 -0.81 -2.06
H -3.59 -1.44 -1.04

Changing bonds at start, saddle and product (Å; atoms numbered as listed): C1-H11 1.09, 1.46, 3.07; C2-C3 1.53, 2.09, 4.33; C6-H11 3.16, 1.32, 1.09


CC1(F)C=CCCC1 → CC1=CCCC=C1.F (loss of hydrogen fluoride)

19
reactant, positions in Å
C 0.66 -1.77 1.01
C -0.45 -1.00 0.32
F -1.61 -1.79 0.44
C -0.20 -0.82 -1.14
C 0.06 0.35 -1.71
C 0.14 1.64 -0.94
C 0.24 1.40 0.56
C -0.75 0.33 0.99
H 1.58 -1.20 1.00
H 0.37 -1.98 2.04
H 0.83 -2.71 0.49
H -0.24 -1.73 -1.74
H 0.22 0.40 -2.78
H 0.99 2.23 -1.30
H -0.75 2.24 -1.16
H 0.06 2.32 1.10
H 1.26 1.08 0.80
H -1.76 0.63 0.69
H -0.75 0.21 2.08

19
transition state, 54.7 kcal/mol above the reactant
C 0.04 -2.14 1.08
C 0.03 -0.83 0.38
F -2.07 -0.79 0.16
C 0.38 -0.78 -1.03
C 0.39 0.38 -1.69
C 0.01 1.67 -1.03
C 0.37 1.65 0.45
C -0.12 0.38 1.10
H 1.09 -2.38 1.30
H -0.52 -2.08 2.01
H -0.37 -2.92 0.45
H 0.57 -1.72 -1.53
H 0.59 0.39 -2.75
H 0.47 2.51 -1.54
H -1.08 1.78 -1.13
H -0.05 2.52 0.95
H 1.46 1.72 0.55
H -1.31 0.15 0.85
H 0.01 0.29 2.18

19
product, 7.7 kcal/mol relative to the reactant
C 0.08 -2.16 1.09
C 0.26 -0.82 0.45
F -2.80 -0.16 0.32
C 0.64 -0.78 -0.97
C 0.55 0.35 -1.68
C 0.04 1.61 -1.04
C 0.40 1.66 0.44
C 0.12 0.34 1.12
H 1.02 -2.72 1.07
H -0.23 -2.06 2.13
H -0.66 -2.75 0.56
H 0.97 -1.70 -1.44
H 0.79 0.36 -2.74
H 0.42 2.49 -1.55
H -1.05 1.64 -1.15
H -0.14 2.46 0.94
H 1.47 1.87 0.55
H -1.88 -0.16 0.48
H -0.11 0.33 2.17

Bond lengths, start to saddle to product (Å; atoms in order): C2-F3 1.41, 2.12, 3.13; C8-H18 1.09, 1.24, 2.16; F3-H18 2.44, 1.39, 0.93